Lowest calculated barriers found (gas phase, electronic energies; relative to separate molecules; products apart, ions in contact; closed-shell steps only; machine-learned potential)

reactant: N/C(=N/O)C(Br)=C=O
product: Nc1[nH]oc(=O)c1Br
barrier: 28.7 ± 0.6 kcal/mol
reaction energy: -25.4 ± 0.6 kcal/mol

reactant: N/C(=N/O)C(Br)=C=O
product: Nc1noc(O)c1Br
barrier: 37.5 ± 0.6 kcal/mol
reaction energy: -22.4 ± 0.6 kcal/mol

reactant: N/C(=N/O)C(Br)=C=O
product: N/C(N=O)=C(\Br)C=O
barrier: 39.8 ± 0.6 kcal/mol
reaction energy: +8.0 ± 0.6 kcal/mol

reactant: N/C(=N/O)C(Br)=C=O
product: NC1=NOC(=O)C1Br
barrier: 43.2 ± 0.6 kcal/mol
reaction energy: -28.5 ± 0.6 kcal/mol

reactant: N/C(=N/O)C(Br)=C=O
product: N=C(NO)C(Br)=C=O
barrier: 49.9 ± 0.6 kcal/mol
reaction energy: +7.7 ± 0.6 kcal/mol

reactant: CC1CS1.O=C=C=CO
product: C[C@@H]1CS[C@@H](O)C1=C=O
barrier: 51.2 ± 0.6 kcal/mol
reaction energy: -39.8 ± 0.7 kcal/mol

reactant: CC1CS1.O=C=C=CO
product: C=CC[S-].O=C=CC=[OH+]
barrier: 55.6 ± 2.1 kcal/mol
reaction energy: +47.5 ± 2.1 kcal/mol

reactant: CC1CS1.O=C=C=CO
product: CC1CS/C(=C/O)C1=O
barrier: 58.5 ± 2.2 kcal/mol
reaction energy: -58.5 ± 0.7 kcal/mol

reactant: CC1CS1.O=C=C=CO
product: O=C=C[C@@H](O)C[C@@H]1CS1
barrier: 77.8 ± 0.7 kcal/mol
reaction energy: -25.1 ± 0.6 kcal/mol

reactant: C/C=C/C1(N)CN1
product: C/C=C/C(=N)CN
barrier: 39.6 ± 0.5 kcal/mol
reaction energy: -17.4 ± 0.5 kcal/mol

reactant: C/C=C/C1(N)CN1
product: C=[NH+][C-](N)/C=C/C
barrier: 41.5 ± 0.5 kcal/mol
reaction energy: +14.0 ± 0.5 kcal/mol

reactant: C=CC(C)S/C=C/F
product: C/C=C/CC(F)C=S
barrier: 29.4 ± 0.6 kcal/mol
reaction energy: -3.4 ± 0.6 kcal/mol

reactant: C=CC(C)S/C=C/F
product: C/C=C/C.FC=C=S
barrier: 46.9 ± 0.6 kcal/mol
reaction energy: +32.2 ± 0.6 kcal/mol

reactant: C=CC(C)S/C=C/F
product: C=CC=C.FCC=S
barrier: 47.6 ± 0.6 kcal/mol
reaction energy: +22.8 ± 0.6 kcal/mol

reactant: C=CC(C)S/C=C/F
product: C=C=CC.FCC=S
barrier: 60.7 ± 0.6 kcal/mol
reaction energy: +35.6 ± 0.6 kcal/mol

reactant: C=CC(C)S/C=C/F
product: CC1=CCC(F)CS1
barrier: 62.2 ± 0.6 kcal/mol
reaction energy: -28.6 ± 0.6 kcal/mol

reactant: C=CC(C)S/C=C/F
product: C#CSC(C)C=C.F
barrier: 75.3 ± 0.6 kcal/mol
reaction energy: +25.3 ± 0.6 kcal/mol

reactant: C=N/C(C)=C(\CC)C(C)=O
product: C=NC(=C)/C(CC)=C(/C)O
barrier: 31.6 ± 0.7 kcal/mol
reaction energy: +5.5 ± 0.7 kcal/mol

reactant: C=N/C(C)=C(\CC)C(C)=O
product: C=C(C(C)=O)/C(C)=N\CC
barrier: 64.8 ± 0.7 kcal/mol
reaction energy: -1.7 ± 0.7 kcal/mol

reactant: C=N/C(C)=C(\CC)C(C)=O
product: C=[NH+]C(=C)/C(CC)=C(\C)[O-]
barrier: 68.4 ± 0.7 kcal/mol
reaction energy: +46.4 ± 2.1 kcal/mol

reactant: C=N/C(C)=C(\CC)C(C)=O
product: C#[N+]C(C)/C(CC)=C(/C)[O-]
barrier: 79.6 ± 0.7 kcal/mol
reaction energy: +58.2 ± 2.1 kcal/mol

reactant: C=N/C(C)=C(\CC)C(C)=O
product: C=NC(=C)[C@@]1(CC)O[C@@H]1C
barrier: 82.1 ± 2.1 kcal/mol
reaction energy: +24.7 ± 0.7 kcal/mol

reactant: C=N/C(C)=C(\CC)C(C)=O
product: CC(=O)C1CCCN=C1C
barrier: 83.9 ± 0.7 kcal/mol
reaction energy: -21.2 ± 0.7 kcal/mol

reactant: CC#CCC(=O)Oc1ccccc1
product: CC1=C=CC(=O)O[C@@H]2C=CC=C[C@@H]12
barrier: 67.0 ± 0.5 kcal/mol
reaction energy: +33.3 ± 0.5 kcal/mol

reactant: CC#CCC(=O)Oc1ccccc1
product: Cc1ccc(Oc2ccccc2)o1
barrier: 75.6 ± 0.5 kcal/mol
reaction energy: -13.9 ± 0.5 kcal/mol

reactant: CC#CCC(=O)Oc1ccccc1
product: CC1=C=CC(Oc2ccccc2)O1
barrier: 84.4 ± 0.5 kcal/mol
reaction energy: +52.7 ± 0.5 kcal/mol